Isomers, calculated energies in kcal/mol (gas phase, no zero-point energy; best shapes found; machine-learned potential)

isomer,energy
CC/N=C1/O[C@H]2N[C@H]2C1=N,0.0
CC/N=C1/OC=C([NH-])C1=[NH2+],13.9 ± 2.1
CC/N=C1/OC2NC2=C1N,41.9 ± 0.7